Calculated relative energies of isomers, kcal/mol (electronic energies, gas phase; best shapes found; ±0.6 kcal/mol)

CC1=NCCC1C=O  0
C=N/C(C)=C(\C)C=O  18
C=C(C=O)/C(C)=N\C  21
CC1=NCC1(C)C=O  21
C=NC(=C)/C(C)=C\O  23
C=NC(=C)C(C)C=O  23
C=N[C@@H]1C[C@@]1(C)C=O  27
C/C(=C/O)C1(C)C=N1  43

NC(=S)N1CN(F)C1  0
N=C(S)N1CN(F)C1  16
N=C([S-])[NH+]1CN(F)C1  26